Calculated relative energies of isomers, kcal/mol (electronic energies, gas phase; best shapes found; from a machine-learned potential)

isomer,energy
C/N=C(\S)C(C)C(C)=O,0.0
C/N=C1\S[C@](C)(O)[C@H]1C,4.6 ± 0.6
C=C(O)C(C)/C(S)=N/C,10.1 ± 0.6

isomer,energy
O=C=CC1=NNCC1,0.0
O=C=C=C1CCNN1,16.7 ± 0.6
O=C=CC1=[NH+][N-]CC1,27.6 ± 0.6
C=[NH+][N-]C(=C)C=C=O,37.5 ± 0.6
O=C=CC1=CC[NH2+][N-]1,38.3 ± 0.6
[O-]/C=C/C1=CC[NH+]=N1,44.4 ± 2.1
OC1=CC12CCN=N2,44.5 ± 0.6